Computed reactions and their energies (electronic energies, gas phase; reactants and products apart)

From CC1(C)C(=S)NCC1Cl
1. CC1(C)C(S)=NCC1Cl; reaction energy 45 ± 3 kJ/mol  ([1,3] hydrogen shift)
2. CC1(C)C=CNC1=S.Cl; reaction energy 66 ± 3 kJ/mol  (loss of hydrogen chloride)
3. C[C@@H]1CNC(=S)[C@@]1(C)Cl; reaction energy 2 ± 3 kJ/mol
4. CC1(C)CC(Cl)NC1=S; reaction energy -10 ± 3 kJ/mol
5. C[C@@]12C[C@]1(S)NC[C@H]2Cl; reaction energy 135 ± 3 kJ/mol
6. CC(C)(C=S)C(Cl)C=N; reaction energy 137 ± 3 kJ/mol
7. CC1(C)[C@]2(Cl)C[NH2+][C@]12[S-]; reaction energy 289 ± 3 kJ/mol

---

From N#CC1C=NCN1
1. [C-]#[NH+].c1c[nH]cn1; reaction energy 46 ± 2 kJ/mol
2. C#N.c1c[nH]cn1; reaction energy -18 ± 2 kJ/mol  (loss of hydrogen cyanide)
3. C1=NCN=C1.[C-]#[NH+]; reaction energy 115 ± 2 kJ/mol
4. C=NCC(=N)C#N; reaction energy 50 ± 2 kJ/mol
5. N#CC1[C]NCN1; reaction energy 135 ± 2 kJ/mol  ([1,2] hydrogen shift)

---

From C#COC1CO1.C[S+]1[BH-]2CC21
1. C/[S+]=C\C/[BH-]=C/[C]OC1CO1; reaction energy -11 ± 9 kJ/mol

---

From CN1O[C@@H]2C[C@H]1OC2=S
1. C=N[C@H]1C[C@@H](O)C(=S)O1; reaction energy -142 ± 3 kJ/mol
2. C/N=C/CC(=O)C(=O)S; reaction energy -159 ± 3 kJ/mol